Partners for CC(=O)NC1CS1: lowest computed barriers found (gas phase, no zero-point energy; relative to separate molecules; ±3 kJ/mol)

acetic acid: CC(=O)O[C@](C)(O)N[C@@H]1CS1, barrier 39 kJ/mol, ΔE +15 kJ/mol
hydrazine: C[C@](O)(NN)N[C@H]1CS1, barrier 149 kJ/mol, ΔE -20 kJ/mol
1,3-butadiene: C[C@]1(N[C@H]2CS2)CC=CCO1, barrier 174 kJ/mol, ΔE -39 kJ/mol
methyl vinyl ether: C=C(N[C@H]1CS1)O[C@@H](C)OC, barrier 182 kJ/mol, ΔE +25 kJ/mol
2-methoxybutadiene: COC1=CC[C@](C)(N[C@@H]2CS2)OC1, barrier 204 kJ/mol, ΔE -37 kJ/mol
cyclopentadiene: CC(=O)N[C@H]1S[C@@H]1[C@H]1C=CCC1, barrier 221 kJ/mol, ΔE -95 kJ/mol